Isomers by computed energy, kcal/mol (gas phase, electronic energies; best shapes found; ±0.5 kcal/mol)

C=C(C=O)C(C)COCC < C=C(C)C(C=O)COCC < C=C1COCC1COCC < CCOC[C@]12COC[C@H]1C2
0, 3, 7, 10